Calculated reaction energies (electronic energies, gas phase; reactants and products apart; closed-shell steps only)

C=C(C)[C@@H]1[C@@H]2[C@H](NC(C)=O)[C@H]12
  CC1=N[C@@H]2[C@H]3[C@@H]2[C@H]3C(C)(C)O1   reaction energy 0.11 ± 0.03 eV

C#CC(=S)C1=CC1O
  C#CC(S)=C=CC=O   reaction energy -1.01 ± 0.02 eV
  C#CC1=C(/C=C/O)S1   reaction energy -0.43 ± 0.02 eV
  C#CC(=S)C(=C)C=O   reaction energy -1.69 ± 0.02 eV
  C#C/C(S)=C1C=C\1O   reaction energy 0.03 ± 0.02 eV

OC12OCC=C1P2F
  O=C1/C(=C\CO)P1F   reaction energy -0.49 ± 0.02 eV

CC1BC1.COC1(P)CC1
  CC(C)BCOC1(P)CC1   reaction energy -1.83 ± 0.03 eV

CC1(C)OCN2CCC21
  CC1(C)CCCN=CO1   reaction energy -0.68 ± 0.03 eV
  C=CC(C)(C)OCN=C   reaction energy 0.54 ± 0.03 eV
  C=C(C)C1CCN1CO   reaction energy 0.50 ± 0.03 eV
  C=NC1CCOC1(C)C   reaction energy -0.31 ± 0.03 eV
  CC1(C)OC[NH+]2C[CH-]C21   reaction energy 3.09 ± 0.03 eV

BCC(C)=C=N.CNC(C)P
  CN[C@H](C)P[C@]1(C)C=[NH+][BH2-]C1   reaction energy -2.70 ± 0.03 eV
  CNC(C)P[NH2+]C1=C(C)C[BH2-]1   reaction energy -0.26 ± 0.03 eV

CC/C(S)=C(/F)CC(C)F
  C/C=C/C(F)=C(/S)CC.F   reaction energy 0.50 ± 0.03 eV
  C=CC/C(F)=C(/S)CC.F   reaction energy 0.78 ± 0.03 eV
  C=C(F)C(S)CC.C=CF   reaction energy 1.37 ± 0.03 eV
  CCC(S)=C=CC(C)F.F   reaction energy 1.18 ± 0.03 eV
  CC.CC(F)CC(F)=C=S   reaction energy 1.53 ± 0.03 eV

CC/C(F)=C(/C)C(=O)F
  C/C=C(F)\C(C)=C(/O)F   reaction energy 1.00 ± 0.03 eV
  CCC(F)(F)C(C)=C=O   reaction energy 0.55 ± 0.03 eV
  C/C=C(/F)C(C)=C=O.F   reaction energy 1.47 ± 0.03 eV
  C/C(=C(/O)F)C1(F)CC1   reaction energy 1.47 ± 0.03 eV
  C=C(F)/C(C)=C(/F)OC   reaction energy 1.63 ± 0.03 eV
  CC1=C(F)OCCC1F   reaction energy 0.54 ± 0.03 eV

C=C(C)SC(C)(F)SNC
  C=C(F)SNC.CC(C)=S   reaction energy 0.80 ± 0.03 eV
  C=C(C)F.CNSC(C)=S   reaction energy 0.29 ± 0.03 eV
  C=C=C.CNSC(C)(F)S   reaction energy 1.52 ± 0.03 eV

CC(=S)/C(=C\C(S)[SiH2]O)ON
  C/C(S[SiH2]O)=C(/C=C/S)ON   reaction energy -0.61 ± 0.03 eV
  C/C(S)=C(/C=C(/S)[SiH2]O)ON   reaction energy 0.02 ± 0.03 eV
  CC(=S)[C@H](ON)[C@H]1S[C@@H]1[SiH2]O   reaction energy 0.00 ± 0.03 eV

FC(=S)N1CCCCO1
  O=CCCC/N=C(\F)S   reaction energy -1.06 ± 0.03 eV
  C=CCCO/N=C(\F)S   reaction energy 1.04 ± 0.03 eV

NC1=NOS1
  NC(=S)N=O   reaction energy -0.50 ± 0.02 eV
  NC1=NS1=O   reaction energy -1.18 ± 0.02 eV
  N=C1NOS1   reaction energy 0.38 ± 0.02 eV